Easiest reactions found, calculated (gas phase, no zero-point energy; reactants and products apart; closed-shell steps only; ±3 kJ/mol)

reaction, barrier, reaction energy (kJ/mol)
BO.[N-]=[N+]=Cc1ccc(N)cc1 >> NC1=CC2N=[N+]([BH2-]O)C=C2C=C1  141  30
BO.[N-]=[N+]=Cc1ccc(N)cc1 >> [N-]=[N+]=CC1=CCC(N)=CC1BO  185  -7
C/C(F)=C(\S)C(Br)CO >> C[C@H](F)C(=S)[C@@H](Br)CO  234  3
C/C(F)=C(\S)C(Br)CO >> C[C@H](F)C(=S)[C@H](Br)CO  258  -3
C/C(F)=C(\S)C(Br)CO >> C/C(F)=C(\S)CBr.C=O  400  81
COC1=C(O)CPO1 >> CC1(O)OPCC1=O  279  -114
COC1=C(O)CPO1 >> CO/C(O)=C(\O)C=P  324  82
COC1=C(O)CPO1 >> COC(=C=O)OPC  389  118
C[C@H]1[C@H]2OC[C@@]12CBO >> C=C(CBO)C(C)C=O  186  -138
CC(C)[C@H](C)[C@@H](N)NCN >> CC(C)C(C)/C=N/CN.N  237  38
CC(C)[C@H](C)[C@@H](N)NCN >> CC(C)C(C)C=N.NCN  240  59
CC(C)[C@H](C)[C@@H](N)NCN >> C=N[C@H](N)[C@@H](C)C(C)C.N  250  52
CC(C)[C@H](C)[C@@H](N)NCN >> CC(C)[C@@H](N)[C@H](C)NCN  467  10
C=CC(=C)OC.[N-]=[N+]=Cc1ccco1 >> C=C[C@]1(OC)CN=N[C@H]1c1ccco1  93  -100
NC=O.OC1CNSC1 >> N[C@H](O)O[C@@H]1CNSC1  147  3
NC=O.OC1CNSC1 >> N[C@H](O)O[C@H]1CNSC1  147  4
NC=O.OC1CNSC1 >> N.O=CN1CC(O)CS1  226  0